Addition: 6 computed examples (electronic energies, gas phase; relative to separate molecules; closed-shell steps only; ±4 kJ/mol)

barrier, reaction energy in kJ/mol
C=C=NOC=C.N#C/N=N\CO | C=CO/N=C(\C)OC/N=N\C#N | 205 | -171
S=CNS.SPCCCBr | SNCSP(S)CCCBr | 180 | -94
C=NC(C)=C=S.O/C=C(\O)CCl | C=N[C@@](C)(C=S)[C@](O)(C=O)CCl | 137 | -110
CC(F)/C=C/N.Cc1nsc(Br)c1Cl | CC1=NS[C@@H](Br)[C@]1(Cl)[C@H](N)/C=C(/C)F | 171 | -16
CC(F)/C=C/N.Cc1nsc(Br)c1Cl | CC1=NS[C@@](Br)([C@H](N)/C=C(\C)F)[C@@H]1Cl | 196 | -9
N#CCCP.N=CC(Cl)CS | N#CCCP[C@@H](N)[C@H](Cl)CS | 166 | -87